[1,3] shift of a group, calculated (electronic energies, gas phase; closed-shell steps only; from a machine-learned potential)

reaction energy, barrier in kJ/mol
- C=C1c2cn(oc2=O)C1N → C=C1[C@H](N)N=C[C@@]12OC2=O: -418 ± 9, 2 ± 9
- C=C=NO/C(=C(/C)Cl)C(O)O → C/C(Cl)=C(/OCC#N)C(O)O: -232 ± 3, 33 ± 3
- NC1(C(F)=C=S)CO1 → NC1=C(F)C(=S)CO1: -205 ± 2, 126 ± 3
- COC(Cl)NC(=O)C#N → CO/C=[NH+]/C([O-])(Cl)C#N: +124 ± 3, 143 ± 3
- C=C([O-])CC(C)=O → C=C([CH2-])OC(C)=O: +106 ± 1, 172 ± 2
- NC1=C(CS)OCC1 → NC1(C(=O)CS)CC1: +8 ± 2, 212 ± 9
- C=C([O-])Cc1ccncc1 → C=C([CH2-])Oc1ccncc1: +148 ± 3, 223 ± 3
- OC1=C=COCON1 → O=CC1=C(O)NOC1: -195 ± 2, 225 ± 2
- C=C(C)CC(=C)[O-] → C=C([CH2-])OC(=C)C: +159 ± 1, 241 ± 1
- C=C([O-])Cc1ccc(F)cc1 → C=C([CH2-])Oc1ccc(F)cc1: +159 ± 3, 255 ± 3
- C=C(C)C(C)(F)CCC → CCC/C(C)=C(\C)CF: +23 ± 3, 272 ± 3
- C#CC/C([O-])=C/c1ccncc1 → C#COC(=C)C=C1C=C[N-]C=C1: +184 ± 4, 280 ± 4
- CC#CC1=NSCC1 → CC1=C=C=NSCC1: +129 ± 2, 426 ± 2